[1,5] shift of a group: 12 computed examples (electronic energies, gas phase; closed-shell steps only; from a machine-learned potential)

barrier, reaction energy in kcal/mol
C=C(CSC)N=C=C(C)S>>CC#C/N=C(\CS)CSC  53.5 ± 0.7  5.0 ± 0.7
FC1=CC(S)N=C1>>FC1=CN=CC1S  33.3 ± 0.5  4.4 ± 0.5
C=C([O-])CC(=O)OC>>C=C(CC(=O)[O-])OC  55.9 ± 0.3  -7.8 ± 0.3
NCC/C([O-])=C/C1CO1>>NCCC1=CC([O-])CO1  30.2 ± 0.6  2.2 ± 0.7
C=C(C)/C=C(/[O-])CC(=O)OC>>C=C(C)/C=C(\CC(=O)[O-])OC  60.9 ± 0.4  -2.9 ± 0.5
C[BH-](C)[NH2+]CCC(=O)O>>CB[NH2+]CCC(C)([O-])O  79.9 ± 0.6  75.1 ± 0.6
COC/C=C(/C)[O-]>>CO/C(C)=C\C[O-]  79.9 ± 0.3  29.5 ± 0.3
COC/C=C(\[O-])CB(O)O>>CO/C(=C\C[O-])CB(O)O  84.3 ± 0.7  40.5 ± 0.7
CSC#CC=C=C=S>>CC(=C=S)C=C=C=S  61.2 ± 0.8  -19.3 ± 0.6
NC1CN=NC1=C=S>>C=N/N=C1/C(=S)C1N  55.6 ± 2.1  43.0 ± 0.6
C/C(CC=N)=N/C#N>>C=C(C)N=C=NC=N  67.2 ± 0.6  10.2 ± 0.6
C=N/C(=C\C(C)CCl)[SiH2]C>>CC/N=C(\C=C\CCl)[SiH2]C  69.8 ± 0.7  1.4 ± 0.7